Isomers, calculated energies in kcal/mol (gas phase, electronic energies; best shapes found; machine-learned potential, ±0.6 kcal/mol)

| isomer | energy |
|---|---|
| CSNC1CCCC1 | 0.0 |
| CCCC/C=N\SC | 6.0 |
| CCCC[C]NSC | 46.3 |

| isomer | energy |
|---|---|
| CC1(F)N=CCC1=O | 0.0 |
| COC1=CCN=C1F | 15.1 |
| FC1=NCCC12CO2 | 23.5 |
| COC1=C(F)N=CC1 | 25.2 |
| COC1C=CN=C1F | 27.5 |

| isomer | energy |
|---|---|
| C=C(C[C@@H](C)F)[C@H](N)[SiH3] | 0.0 |
| C[C@@H](F)C[C@H]1C[C@]1(N)[SiH3] | 3.0 |
| CC(F)CCCC(N)=[SiH2] | 13.2 |
| C[C@@H](F)C[C@H]1C[C@]1([NH3+])[SiH2-] | 49.8 |

| isomer | energy |
|---|---|
| CC(=S)/C(Cl)=C\N | 0.0 |
| C/C(S)=C(/Cl)C=N | 9.2 |
| C=C(S)/C(Cl)=C\N | 14.2 |
| NC1CC(S)=C1Cl | 20.0 |
| NC/C(Cl)=C1/CS1 | 23.9 |